Isomers by computed energy, kJ/mol (electronic energies, gas phase; best shapes found; from a machine-learned potential, ±2 kJ/mol)

| isomer | energy |
|---|---|
| O=C1CC2CCN2[SiH2]1 | 0 |
| C1CC2=N[SiH2]C(C2)O1 | 57 |
| C=C1CCN1[SiH2]C=O | 58 |
| OC1CC2=CCN2[SiH2]1 | 64 |
| O=C[SiH2]CC1CC=N1 | 109 |
| CC1=[N+](/[SiH]=C\[O-])CC1 | 119 |
| C=C1[CH-]C[NH+]1[SiH2]C=O | 274 |

---

| isomer | energy |
|---|---|
| CNC(CN)CS | 0 |
| CCC(NC)NS | 30 |
| CNC(C)CNS | 43 |

---

| isomer | energy |
|---|---|
| CC1(N)CS1 | 0 |
| C[C@@H]1S[C@H]1N | 3 |
| C/C(N)=C\S | 4 |
| CC(N)C=S | 22 |
| N[C@@H]1C[C@@H]1S | 67 |
| C[C@@H]1N[C@H]1S | 69 |
| C[C@@H]1N[C@@H]1S | 80 |

---

| isomer | energy |
|---|---|
| C=C/C(C#N)=C/Cl | 0 |
| N#CC1=CCC1Cl | 34 |
| N#C[C@@H]1[C@@H]2C[C@]12Cl | 124 |
| [C-]#[N+]C1=CCC1Cl | 126 |
| N=C=C1C=CC1Cl | 154 |

---

| isomer | energy |
|---|---|
| C=C[SiH2]OC | 0 |
| COC1C[SiH2]1 | 213 |
| C/[O+]=C\C[SiH2-] | 271 |
| C=[O+][CH-][SiH2]C | 306 |

---

| isomer | energy |
|---|---|
| CC1PCCC1=C=O | 0 |
| C=C[C@@]1(C=O)P[C@@H]1C | 64 |
| C=CC(=C=O)C(C)P | 77 |